Calculated reactions, lowest barriers found (electronic energies, gas phase; products apart; closed-shell steps only)

Reactant: COC(=O)C(C)NN=O
Product: COC(=O)C(C)/N=N/O
Reaction energy: +1.7 ± 0.6 kcal/mol
Barrier: 35.9 ± 0.6 kcal/mol

Reactant: COC(=O)C(C)NN=O
Product: C=CC(=O)OC.N=NO
Reaction energy: +22.2 ± 0.6 kcal/mol
Barrier: 60.6 ± 0.6 kcal/mol

Reactant: COC(=O)C(C)NN=O
Product: CC=N.COC(=O)N=O
Reaction energy: +36.4 ± 0.6 kcal/mol
Barrier: 70.3 ± 0.6 kcal/mol

Reactant: COC(=O)C(C)NN=O
Product: CO/C(O)=C(/C)NN=O
Reaction energy: +27.7 ± 0.6 kcal/mol
Barrier: 77.0 ± 0.7 kcal/mol

Reactant: COC(=O)C(C)NN=O
Product: CN=O.COC(=O)C=N
Reaction energy: +30.1 ± 0.6 kcal/mol
Barrier: 77.8 ± 0.6 kcal/mol

Reactant: O=N[C@]12CC[C@@H](F)N1C2
Product: O/N=C1\CCC(F)=NC1
Reaction energy: -39.3 ± 0.6 kcal/mol
Barrier: 57.0 ± 0.6 kcal/mol

Reactant: CC[C@](C)(O)[C@H](C)OCN
Product: C=N.CC[C@](C)(O)[C@H](C)O
Reaction energy: +18.0 ± 0.7 kcal/mol
Barrier: 60.6 ± 0.7 kcal/mol

Reactant: CC[C@](C)(O)[C@H](C)OCN
Product: C=C(CC)C(C)OCN.O
Reaction energy: +17.7 ± 0.7 kcal/mol
Barrier: 72.6 ± 0.7 kcal/mol

Reactant: CC[C@](C)(O)[C@H](C)OCN
Product: C.CCC(=O)C(C)OCN
Reaction energy: +9.0 ± 0.7 kcal/mol
Barrier: 88.4 ± 0.7 kcal/mol

Reactant: CC[C@](C)(O)[C@H](C)OCN
Product: CC.CC(=O)C(C)OCN
Reaction energy: +11.9 ± 0.7 kcal/mol
Barrier: 88.5 ± 0.7 kcal/mol

Reactant: CC[C@](C)(O)[C@H](C)OCN
Product: CCC(C)(O)CC.NC=O
Reaction energy: -8.1 ± 0.7 kcal/mol
Barrier: 90.2 ± 0.8 kcal/mol

Reactant: CC[C@](C)(O)[C@H](C)OCN
Product: CCC(C)=O.CCOCN
Reaction energy: +12.9 ± 0.7 kcal/mol
Barrier: 91.7 ± 0.7 kcal/mol

Reactant: C=C1SCSS1
Product: C=S.S=C1CS1
Reaction energy: +45.7 ± 0.5 kcal/mol
Barrier: 53.6 ± 0.4 kcal/mol

Reactant: C=C1SCSS1
Product: S=C1CSCS1
Reaction energy: -5.5 ± 0.4 kcal/mol
Barrier: 58.6 ± 0.4 kcal/mol

Reactant: C=C1SCSS1
Product: C=C(S)SC=S
Reaction energy: +15.9 ± 0.4 kcal/mol
Barrier: 65.0 ± 2.0 kcal/mol

Reactant: C=C1SCSS1
Product: CC(=S)SC=S
Reaction energy: +7.9 ± 0.4 kcal/mol
Barrier: 69.6 ± 0.4 kcal/mol

Reactant: NC(F)=C=C=CCF
Product: C=CC#CC(=N)F.F
Reaction energy: -4.6 ± 0.6 kcal/mol
Barrier: 24.4 ± 0.6 kcal/mol

Reactant: NC(F)=C=C=CCF
Product: N=C(F)C#CCCF
Reaction energy: -15.8 ± 0.6 kcal/mol
Barrier: 42.1 ± 0.6 kcal/mol

Reactant: NC(F)=C=C=CCF
Product: N=C(F)C=C=CCF
Reaction energy: -18.8 ± 0.6 kcal/mol
Barrier: 47.8 ± 0.6 kcal/mol

Reactant: NC(F)=C=C=CCF
Product: F.N=C=C=C=CCF
Reaction energy: +16.0 ± 0.6 kcal/mol
Barrier: 54.5 ± 0.6 kcal/mol

Reactant: NC(F)=C=C=CCF
Product: NC(F)C#C/C=C\F
Reaction energy: -8.9 ± 0.6 kcal/mol
Barrier: 70.4 ± 0.6 kcal/mol

Reactant: NC(F)=C=C=CCF
Product: C=C=C=C=C(N)F.F
Reaction energy: +21.3 ± 0.6 kcal/mol
Barrier: 73.0 ± 0.6 kcal/mol

Reactant: CC/N=C(/[SiH3])C(C)=O
Product: C/C=N/C([SiH3])=C(/C)O
Reaction energy: -7.8 ± 0.6 kcal/mol
Barrier: 33.6 ± 0.6 kcal/mol

Reactant: CC/N=C(/[SiH3])C(C)=O
Product: CCN=C=C(C)O[SiH3]
Reaction energy: -3.4 ± 0.6 kcal/mol
Barrier: 35.9 ± 0.6 kcal/mol

Reactant: CC/N=C(/[SiH3])C(C)=O
Product: CCNC(=[SiH2])C(C)=O
Reaction energy: +7.3 ± 0.6 kcal/mol
Barrier: 48.4 ± 0.6 kcal/mol

Reactant: CC/N=C(/[SiH3])C(C)=O
Product: C/C=[NH+]/C([SiH3])=C(/C)[O-]
Reaction energy: +0.6 ± 0.6 kcal/mol
Barrier: 56.0 ± 0.6 kcal/mol

Reactant: CC/N=C(/[SiH3])C(C)=O
Product: C=C(O)/C([SiH3])=N\CC
Reaction energy: +9.5 ± 0.6 kcal/mol
Barrier: 67.4 ± 0.6 kcal/mol

Reactant: BN(C)CC(C)COC
Product: BN(C)CC=C.COC
Reaction energy: +27.8 ± 0.6 kcal/mol
Barrier: 88.5 ± 2.1 kcal/mol

Reactant: CC(N)(O)BPN
Product: CC(=O)BPN.N
Reaction energy: +7.8 ± 0.5 kcal/mol
Barrier: 39.5 ± 0.5 kcal/mol

Reactant: CC(N)(O)BPN
Product: CC(=N)BPN.O
Reaction energy: +9.3 ± 0.5 kcal/mol
Barrier: 50.4 ± 0.5 kcal/mol